Computed reactions, easiest found (gas phase, no zero-point energy; products apart; from a machine-learned potential, ±0.4 kcal/mol)

reactant: C=COCP
product: C=P.CC=O
barrier: 40.7 kcal/mol
reaction energy: +4.6 kcal/mol

reactant: C=COCP
product: C/C=[O+]\[CH-]P
barrier: 59.3 kcal/mol
reaction energy: +41.6 kcal/mol

reactant: C=COCP
product: C1CPCO1
barrier: 60.4 kcal/mol
reaction energy: -19.2 kcal/mol